Addition: 15 computed examples (electronic energies, gas phase; relative to separate molecules; closed-shell steps only; from a machine-learned potential, ±0.8 kcal/mol)

(barrier, reaction energy; kcal/mol)
C#CC(C)(N)N.S=C1COC1=S | C#CC(C)(N)NSC1=C(S)OC1 | 20 | +3
C=C1NOCO1.N=C1CON1 | CC1(NC2=NOC2)NOCO1 | 23 | -31
C=C/C=C(/C)S.C=NNCN | C=CC(C(C)=S)N(C)NCN | 26 | -4
C=CN=C=O.CC(=S)/N=C\Br | C=C(N=C=O)C(Br)/N=C(/C)S | 27 | -24
C=C/C=C\F.N/C(O)=C\NO | C[C@H](/C=C\F)[C@](N)(O)/C=N/O | 30 | -33
C1=CN=CC1.CCC#CC#N | CC=C=C(C#N)C1CC=NC1 | 30 | -22
C#C/C(C)=C/S.FCCC#CCl | C#CC(=C)C(S)/C(=C/Cl)CCF | 34 | -39
C=CC(=O)O.NCC1CNC1 | O=C(O)CCNCC1CNC1 | 37 | -19
C=NC(=C)OO.C[C@H]1C(Cl)[C@@H]1C | C/C(=N\CC1(Cl)[C@H](C)[C@H]1C)OO | 39 | -40
N=C/C(Br)=C/S.NC1=NOS1 | N=CC(Br)(CS)N1OSC1=N | 41 | -11
C=CC(=N)SF.OCC1CON1 | C=C[C@](N)(OC[C@H]1CON1)SF | 43 | -8
C=CC(N)(N)S.N[Si]1(CS)CN1 | C[C@H](N1C[Si@@]1(N)CS)C(N)(N)S | 46 | -26
C=CN(C)C=C.OC1(F)NC1=S | C=CN(C)CCOC1(F)NC1=S | 59 | -10
C/C=C(/O)S.NCC(O)S | CC[C@](O)(S)NC[C@@H](O)S | 61 | -21
CC(C)C(O)Br.CC/C=C/NO | CC[C@H](CNO)C[C@@H](C)[C@@H](O)Br | 92 | -18